Loss of hydrogen, calculated reaction energy and barrier (gas phase, electronic energies; products apart; closed-shell steps only; from a machine-learned potential)

reaction energy, barrier in kJ/mol
- NC/C(N)=C(/Cl)CN → N=C(CN)/C(Cl)=C/N.[H][H]: 100 ± 2, 359 ± 2
- CC(C)=C(N)N(C)C → C=C(C)C(=N)N(C)C.[H][H]: 90 ± 2, 266 ± 2
- CNC(O)CN → CNC(=O)CN.[H][H]: 28 ± 2, 317 ± 2
- C[SiH2]C#CO → C=[SiH]C#CO.[H][H]: 239 ± 2, 388 ± 2
- BOC(C)(N=N)O[SiH3] → CC1(O[SiH3])N=NBO1.[H][H]: -5 ± 2, 172 ± 2
- CC/C(O)=C(/C)S → C/C=C(/O)C(C)=S.[H][H]: 123 ± 2, 245 ± 2
- COCCC([SiH3])OC(C)(C)F → COCC[C@@H]1O[C@](C)(F)C[SiH2]1.[H][H]: 32 ± 3, 333 ± 3
- CP(C)Cl → C=P(=C)Cl.[H][H]: 339 ± 1, 415 ± 1
- BN(C)OCO → CN1BOCO1.[H][H]: -43 ± 2, 189 ± 2
- C[SiH2]C(O)S → C[Si@@H]1O[C@H]1S.[H][H]: 89 ± 1, 274 ± 2
- CCC(Cl)(CC)N(C)[SiH3] → CCC1(Cl)CC[SiH2]N1C.[H][H]: 30 ± 3, 290 ± 3
- C[SiH2]C#CO → C[SiH]=C=C=O.[H][H]: 89 ± 2, 192 ± 2